Computed reactions, easiest found (electronic energies, gas phase; products apart; closed-shell steps only)

reactant: C=CCC(=C)[SiH3]
product: C=CCC1C[SiH2]1
reaction energy: 0.40 ± 0.02 eV
barrier: 2.76 ± 0.02 eV

reactant: C=CCC(=C)[SiH3]
product: C=C/C=C\C[SiH3]
reaction energy: -0.22 ± 0.02 eV
barrier: 2.79 ± 0.02 eV

reactant: C=CCC(=C)[SiH3]
product: C#C.C=C(C)[SiH3]
reaction energy: 1.62 ± 0.02 eV
barrier: 3.04 ± 0.02 eV

reactant: C=CCC(=C)[SiH3]
product: [SiH3][C@]12CC[C@H]1C2
reaction energy: 0.38 ± 0.02 eV
barrier: 3.19 ± 0.09 eV